Calculated reactions, lowest barriers found (gas phase, electronic energies; reactants and products apart; closed-shell steps only)

product, barrier, reaction energy (kcal/mol)

**CC(=O)[C@H]1N=C[C@@H]1C**
C/C=C/N=C/C(C)=O	31 ± 1	-10 ± 1
C/C=C\N=C/C(C)=O	35 ± 1	-1 ± 1
C=C/C=N\C=C(/C)O	64 ± 1	+2 ± 1
C=C(O)[C@H]1N=C[C@@H]1C	70 ± 1	+11 ± 1
[C-]#[N+]C(CC)C(C)=O	76 ± 1	-6 ± 1
**B[C@H](C)O[C@@](F)(CN)NC**
[BH3-]C/C=[O+]/C(F)(CN)NC	28 ± 1	+16 ± 1
BC(C)O/C(CN)=N\C.F	35 ± 1	+14 ± 1
**C=C=CC(N)O.CC#CP(C)C**
C#C[C@H](/C(=C/C)P(C)C)[C@H](N)O	36 ± 1	-29 ± 1
**C=CC(S/C=C/C(C)(C)C)S(C)=O**
C/C=C/S/C=C/C(C)(C)C.C=S=O	41 ± 1	+14 ± 1
**FC1CC=C1Cl**
C=C/C(Cl)=C/F	32 ± 1	-6 ± 1
ClC1=CC=C1.F	84 ± 1	+49 ± 1
F[C@H]1[C@@H]2C[C@]12Cl	84 ± 1	+23 ± 1
FC(Cl)C1=CC1	90 ± 1	+28 ± 1
FC1C/C1=C/Cl	95 ± 1	+16 ± 1
FCC1C=C1Cl	96 ± 1	+29 ± 1
FC1=CC=C1Cl.[H][H]	103 ± 1	+74 ± 1
**C=CC(CO)S/C=C\O**
OC/C=C/CC(O)C=S	27 ± 1	+2 ± 1
OC/C=C\CC(O)C=S	36 ± 1	+1 ± 1
C/C=C\S/C=C\O.C=O	48 ± 1	+18 ± 1
C=C[C@H]1CO[C@H](CO)S1	69 ± 1	-6 ± 1
C[C@H]1OC[C@H]1S/C=C\O	71 ± 1	+7 ± 1
**CC(=O)N=C=C=CS**
CC(=O)N=C=CC=S	35 ± 1	-17 ± 1
C=C=O.N#C/C=C\S	42 ± 1	-9 ± 1
C/C(O)=N/C1=C=C1S	57 ± 1	+24 ± 1
**C[C@H]1CCC[Si@H](O)C1**
CCCC(C)C[SiH]=O	66 ± 1	+37 ± 1
CC(C)CCC[SiH]=O	66 ± 1	+37 ± 1
C=CCC(C)C[SiH2]O	73 ± 1	+30 ± 1
CC(C)CC/C=[SiH]\O	92 ± 1	+49 ± 1
CCCC(C)/C=[SiH]\O	92 ± 1	+49 ± 1
C[C@H]1CC[Si@](C)(O)C1	107 ± 2	-8 ± 1